Calculated reactions, lowest barriers found (gas phase, electronic energies; reactants and products apart; from a machine-learned potential, ±0.6 kcal/mol)

C#[N+][O-].CC(=O)P(C)C

| product | barrier (kcal/mol) | reaction energy (kcal/mol) | kind |
|---|---|---|---|
| CC(=O)P1(C)(C)C=NO1 | 11.1 | -18.9 | [3+1] cycloaddition |
| CC(=O)P(C)C.[C-]#[N+]O | 36.9 | 14.7 | hydrogen shift, carried by another molecule |
| C#N.CC(=O)P(C)(C)=O | 38.1 | -80.7 | substitution at oxygen |
| CC(=O)P(C)C/C=N\O | 45.8 | -33.6 | addition |